Calculated relative energies of isomers, kcal/mol (gas phase, no zero-point energy; best shapes found; machine-learned potential)

| isomer | energy |
|---|---|
| CC(=O)NCC(C)F | 0 |
| C/C(O)=N\CC(C)F | 13 ± 1 |
| C=C(O)NCC(C)F | 26 ± 1 |

| isomer | energy |
|---|---|
| CNOC(C)=C=C(C)N=N | 0 |
| C/N=N/C(C)=C=CONC | 5 ± 1 |
| CN/N=C(/C)C#CONC | 10 ± 1 |

| isomer | energy |
|---|---|
| CC/C=C/C(C=N)=C/O | 0 |
| CCC#C/C(=C\N)CO | 23 ± 1 |
| CCC=C=C(C=N)CO | 26 ± 1 |
| NCC(=C=C1CC1)CO | 51 ± 1 |

| isomer | energy |
|---|---|
| O=C1CONSN1 | 0 |
| OC1=NSNOC1 | 4 ± 1 |
| N=C(O)CON=S | 8 ± 1 |
| Oc1co[nH]s[nH]1 | 19 ± 1 |
| C=C([O-])NS[NH+]=O | 43 ± 2 |

| isomer | energy |
|---|---|
| CC(=O)CC(=O)C#N | 0 |
| N#CC(=O)CCC=O | 3 ± 1 |
| N#CC(=O)/C=C\CO | 15 ± 1 |
| C=C(C#N)OCC=O | 23 ± 1 |
| N#CC(=O)CC1CO1 | 27 ± 1 |
| N#C/C(O)=C\C1CO1 | 33 ± 1 |

| isomer | energy |
|---|---|
| NC(=O)CC(=O)O/N=C/c1ccc(Cl)cc1 | 0 |
| O=C1CC(O)(O/N=C/c2ccc(Cl)cc2)N1 | 23 ± 1 |
| [NH3+]/C([O-])=C\C(=O)O/N=C/c1ccc(Cl)cc1 | 24 ± 1 |

| isomer | energy |
|---|---|
| C=C(C)C(F)Cc1ccc(Cl)cc1 | 0 |
| C=CCC(F)Cc1ccc(Cl)cc1 | 2 ± 1 |
| FC(Cc1ccc(Cl)cc1)C1CC1 | 7 ± 1 |

| isomer | energy |
|---|---|
| CCP/C(=C\C=O)C(C)C | 0 |
| CC/P=C(/C=C\O)C(C)C | 3 ± 1 |
| CCPC(=C=CO)C(C)C | 22 ± 1 |

| isomer | energy |
|---|---|
| C/C=C1/CCOC([SiH3])N1 | 0 |
| C/C=C(CCO)\N=C\[SiH3] | 7 ± 1 |
| C/C=C(CCO)\N=C/[SiH3] | 7 ± 1 |

| isomer | energy |
|---|---|
| CC(=O)/C=N/OC(=O)CC#N | 0 |
| CC(=O)/C=N/OC(=O)C=C=N | 18 ± 1 |
| CC(O)=C=NOC(=O)CC#N | 28 ± 1 |